Computed activation energies (gas phase, electronic energies; relative to separate molecules; closed-shell steps only)

Start: [O-]C1=C[N+]#CC1(O)F
→ O=C=CN=C=C(O)F: Ea = 20 ± 9 kJ/mol  (ring opening)
→ [C-]#[N+]/C=C1/OC1(O)F: Ea = 47 ± 9 kJ/mol  ([1,5] shift of a group)

---

Start: OCCC/N=C/[SiH3]
→ [SiH3]C1NCCCO1: Ea = 169 ± 2 kJ/mol
→ OCCCNC=[SiH2]: Ea = 226 ± 2 kJ/mol  ([1,3] hydrogen shift)
→ C=CO.C=NC[SiH3]: Ea = 236 ± 2 kJ/mol
→ C=CC/N=C/[SiH3].O: Ea = 315 ± 2 kJ/mol  (loss of water)
→ O[C@@H]1CCN[C@H]1[SiH3]: Ea = 385 ± 2 kJ/mol
→ C=O.CC/N=C/[SiH3]: Ea = 404 ± 2 kJ/mol  (loss of formaldehyde)

---

Start: C/N=C\Cl.CN(C)C
→ C/N=C\CN(C)C.Cl: Ea = 253 ± 2 kJ/mol

---

Start: OC/N=C\B(O)O
→ C=[N+]=CB([O-])O.O: Ea = 142 ± 2 kJ/mol  (loss of water)

---

Start: NC12CP1CO2
→ C=PCC(N)=O: Ea = 30 ± 2 kJ/mol
→ N=C1CPCO1: Ea = 180 ± 9 kJ/mol
→ C=O.NC1=PC1: Ea = 189 ± 2 kJ/mol  (retro-[2+2] cycloaddition)

---

Start: C/C([SiH3])=C(\F)C1(O)CC1
→ CC1([SiH3])CCC(O)=C1F: Ea = 223 ± 3 kJ/mol  ([1,3] shift of a group)
→ CC/C(O)=C(\F)C(C)=[SiH2]: Ea = 257 ± 3 kJ/mol
→ CCC(=O)/C(F)=C(/C)[SiH3]: Ea = 279 ± 3 kJ/mol
→ C=C([SiH3])/C(F)=C(\O)CC: Ea = 332 ± 3 kJ/mol
→ C/C([SiH3])=C(/O)C1(F)CC1: Ea = 391 ± 3 kJ/mol

---

Start: C=[N+](CC(C)F)[BH-]1CC(O)(F)C1
→ CC(F)CN(C)B1CC(O)(F)C1: Ea = 154 ± 4 kJ/mol  ([1,3] hydrogen shift)

---

Start: C/C=C(/O)Br.CC1=C(S)ON1
→ Br.CC1=C(S)ON1.CC=C=O: Ea = 76 ± 3 kJ/mol  (loss of hydrogen bromide)

---

Start: N#CCCCCN[N+](=O)[O-]
→ N#CCCCC/N=[N+](\[O-])O: Ea = 162 ± 3 kJ/mol  ([1,3] hydrogen shift)
→ C1#[N+]NCCCC1.O=N[O-]: Ea = 329 ± 9 kJ/mol

---

Start: C=CO.C=NCNC(C)=O
→ CC(=O)NCNCCC=O: Ea = 72 ± 3 kJ/mol  (addition)
→ CC(=O)N/C=N/CC(C)O: Ea = 136 ± 3 kJ/mol  (addition)
→ C=NCNC(=C)OC(C)O: Ea = 168 ± 3 kJ/mol  (addition)

---

Start: CC(=O)OC1CC[C+](C)C1
→ CC(=O)/[O+]=C1\CCC(C)C1: Ea = 109 ± 2 kJ/mol  (hydrogen shift)
→ CC1=[O+][C@@H]2C[C@H](C)C[C@H]2O1: Ea = 133 ± 2 kJ/mol
→ CC(=O)OC1C[CH+]CCC1: Ea = 146 ± 2 kJ/mol

---

Start: C/N=C/CC(C)=O
→ C=C=O.C=CNC: Ea = 195 ± 2 kJ/mol  (loss of ketene)
→ CN/C=C\C(C)=O: Ea = 230 ± 2 kJ/mol  ([1,3] hydrogen shift)
→ C/N=C/C=C(/C)O: Ea = 268 ± 2 kJ/mol  ([1,3] hydrogen shift)
→ C=C(O)C/C=N/C: Ea = 289 ± 2 kJ/mol  ([1,3] hydrogen shift)
→ C=N[C@@H]1C[C@@]1(C)O: Ea = 304 ± 2 kJ/mol